Calculated barriers (electronic energies, gas phase; closed-shell steps only)

# N=C1[C@@H](C[SiH3])CC2=NC[C@H]12
* C=NC1=CC(=N)C(C[SiH3])C1, Ea = 23.4 ± 0.7 kcal/mol
* C1[SiH2]N[C@@H]2[C@@H]1CC1=NC[C@@H]12, Ea = 66.1 ± 0.8 kcal/mol
* NC1=C2CN=C2CC1C[SiH3], Ea = 76.3 ± 0.7 kcal/mol
* [NH+]#CC(C[SiH3])CC1=CC[N-]1, Ea = 82.6 ± 2.1 kcal/mol
* N#CC1CN=C1CCC[SiH3], Ea = 90.8 ± 0.7 kcal/mol

# C/N=C1\CSN=C(CO)O1
* C/N=C(\C=S)OC(=N)CO, Ea = 69.1 ± 2.1 kcal/mol

# CC/N=C(/C=N)C(C)=O
* C/C=N/C(C=N)=C(/C)O, Ea = 34.9 ± 0.6 kcal/mol
* C=C=O.CCN=C=CN, Ea = 59.1 ± 0.6 kcal/mol
* CCNC(=C=N)C(C)=O, Ea = 60.9 ± 0.6 kcal/mol
* CC/N=C1/C=NC1(C)O, Ea = 70.8 ± 0.7 kcal/mol
* C.C/C=N\C(=C=O)C=N, Ea = 82.2 ± 0.6 kcal/mol
* CC=O.CCN=C=C=N, Ea = 88.8 ± 0.7 kcal/mol

# CC(=C=CF)C/N=C(/C)NO
* CC(/N=C\C(C)/C=C/F)=N\O, Ea = 54.2 ± 0.8 kcal/mol
* C=C=C=CF.C=NC(C)NO, Ea = 74.5 ± 0.8 kcal/mol
* C=C=NCC(C)=C=CF.NO, Ea = 82.8 ± 0.8 kcal/mol